Calculated reactions (gas phase, electronic energies)

reaction, barrier (kcal/mol)
[N-]=[N+]=Cc1ccccc1>>C1=CC2=CN=NC2C=C1,36.7 ± 0.6
[N-]=[N+]=Cc1ccccc1>>c1ccc(C2N=N2)cc1,40.2 ± 2.1